Easiest reactions found, calculated (gas phase, electronic energies; products apart)

# C=C(C)C(Cl)(OC)C(=C)C
→ COC1=C(C)CCC1(C)Cl: Ea = 176 ± 3 kJ/mol; ΔE -85 ± 3 kJ/mol
→ C=C(C)C(Cl)=C(C)C.C=O: Ea = 213 ± 3 kJ/mol; ΔE 42 ± 3 kJ/mol
→ C=C(C)C1(OC)C=C1C.Cl: Ea = 257 ± 3 kJ/mol; ΔE 183 ± 3 kJ/mol
→ C=C1CC[C@@H](C)[C@@]1(Cl)OC: Ea = 291 ± 9 kJ/mol; ΔE -71 ± 3 kJ/mol
→ C=C(C)[C@@]1(Cl)O[C@]1(C)CC: Ea = 354 ± 3 kJ/mol; ΔE -17 ± 3 kJ/mol
→ C=C(C)[C@@]1(C)C[C@@]1(Cl)OC: Ea = 360 ± 9 kJ/mol; ΔE 32 ± 3 kJ/mol

---

# CC(O)(O)N=N
→ CC(=O)O.N=N: Ea = 167 ± 2 kJ/mol; ΔE 5 ± 2 kJ/mol
→ CC(=O)N=N.O: Ea = 188 ± 2 kJ/mol; ΔE 43 ± 2 kJ/mol
→ C[C]O.N#N.O: Ea = 200 ± 2 kJ/mol; ΔE 54 ± 2 kJ/mol
→ CC([O-])(O)N=[NH2+]: Ea = 360 ± 2 kJ/mol; ΔE 129 ± 2 kJ/mol

---

# CC(F)(Cl)COCO
→ C=O.CC(F)(Cl)CO: Ea = 205 ± 2 kJ/mol; ΔE 63 ± 2 kJ/mol
→ C/C(F)=C\OCO.Cl: Ea = 205 ± 2 kJ/mol; ΔE 96 ± 2 kJ/mol
→ C=C(F)COCO.Cl: Ea = 241 ± 2 kJ/mol; ΔE 92 ± 2 kJ/mol
→ C/C(Cl)=C/OCO.F: Ea = 281 ± 2 kJ/mol; ΔE 69 ± 2 kJ/mol
→ C=C(Cl)COCO.F: Ea = 287 ± 2 kJ/mol; ΔE 77 ± 2 kJ/mol
→ CC(F)(Cl)C=O.CO: Ea = 328 ± 2 kJ/mol; ΔE 68 ± 2 kJ/mol
→ OCOCC(F)CCl: Ea = 346 ± 2 kJ/mol; ΔE 29 ± 2 kJ/mol
→ CC(C)(F)Cl.O=CO: Ea = 368 ± 9 kJ/mol; ΔE -59 ± 2 kJ/mol